Reactions found by calculation (gas phase, no zero-point energy; ±0.02 eV)

reactant: O[N:1]1C2=C(CC2)[CH2:2]1
product: O/[N:1]=C1\CCC1=[CH2:2]
bonds: broken N1-C2
barrier: 0.64 eV
reaction energy: -2.62 eV

reactant: ON1CC2=C1[CH2:1][CH2:2]2
product: ON1CC(=[CH2:2])C1=[CH2:1]
bonds: broken C1-C2
barrier: 1.25 eV
reaction energy: -1.97 eV